Computed reactions, easiest found (gas phase, no zero-point energy; relative to separate molecules; ±0.8 kcal/mol)

reactant: BrCC1=CCO1.CC(C#N)CO
product: C[C@@H](C#N)CO[C@@]1(CBr)CCO1
barrier: 39.7 kcal/mol
reaction energy: -28.8 kcal/mol